Computed reactions and barriers (gas phase, no zero-point energy; products apart)

C#C[C:1]#C[C@@:2](C)(S)[C@H:3](N)N=[NH:4]>>C#C[C:1](=C=[C:2](C)S)[NH:4]/N=[CH:3]/N
broken C2–C3; formed C1–N4
ΔE -24 ± 3 kJ/mol, activation energy 142 ± 3 kJ/mol

C#C[C:1]#C[C@@:2](C)(S)[C@@H:3](N=N)[NH2:4]>>C#C[CH:1]=C=[C:2](C)S.N=N[CH:3]=[NH:4]
broken C2–C3, N4–H5; formed C1–H5
ΔE +91 ± 3 kJ/mol, activation energy 196 ± 3 kJ/mol

C[C@]([C@H](N)N=N)([C:2]#CC#[CH:1])[SH:3]>>C[C@]1([C@H](N)N=N)[C:2](=C=C=[CH2:1])[S:3]1
broken S3–H4; formed C1–H4, C2–S3
ΔE -9 ± 3 kJ/mol, activation energy 235 ± 3 kJ/mol

* * *

C[C@@H:1]1C2=N[S:3][C@@H](C2)[S:2]1>>C/[CH:1]=C1/CC2[S:2][S:3]2=N1
broken C1–S2; formed S2–S3
ΔE -54 ± 2 kJ/mol, activation energy 57 ± 9 kJ/mol

C[C@H]1[S:1][C@@H:2]2C[C:3]1=NS2>>C[C@H]1[S:1][C@:3]12C[CH:2]=S=N2
broken S1–C2; formed S1–C3
ΔE -20 ± 2 kJ/mol, activation energy 61 ± 2 kJ/mol

* * *

CO[C:1](C(C)C)([OH:2])[F:3]>>CO[C:1](C(C)C)=[O:2].[FH:3]
broken C1–F3, O2–H4; formed F3–H4
ΔE -6 ± 2 kJ/mol, activation energy 120 ± 2 kJ/mol

CC(C)[C:2](F)([O:1]C)[OH:3]>>CC(C)[C:2](F)=[O:3].C[OH:1]
broken O1–C2, O3–H4; formed O1–H4
ΔE +34 ± 2 kJ/mol, activation energy 177 ± 2 kJ/mol

CO[C:1](O)([F:2])[CH:3](C)C>>CO[C:1](O)=[C:3](C)C.[FH:2]
broken C1–F2, C3–H4; formed F2–H4
ΔE +111 ± 2 kJ/mol, activation energy 202 ± 2 kJ/mol

CO[C:1](F)([OH:2])[CH:3](C)C>>CO[C:1](F)=[O:2].C[CH2:3]C
broken C1–C3, O2–H4; formed C3–H4
ΔE +19 ± 2 kJ/mol, activation energy 366 ± 2 kJ/mol

* * *

CC#C[CH2:2][C:1]OC>>CC#C/[CH:2]=[CH:1]\OC
broken C2–H3; formed C1–H3
ΔE -216 ± 1 kJ/mol, activation energy 95 ± 1 kJ/mol

CC#CC[C:1]O[CH3:2]>>CC#CC[CH:1]1O[CH2:2]1
broken C2–H3; formed C1–C2, C1–H3
ΔE -193 ± 1 kJ/mol, activation energy 132 ± 1 kJ/mol

C[O:1][C][CH2:2][C:3]#[C:4]C>>C[o+:1]1[c-][cH:2][cH:3][c:4]1C
broken C2–H5; formed O1–C4, C3–H5
ΔE -33 ± 1 kJ/mol, activation energy 289 ± 9 kJ/mol